Computed barriers for different R in [R]C1=CC(=O)C=CC1=O with silane (addition) (gas phase, no zero-point energy; relative to separate molecules; lowest routes found; from a machine-learned potential, ±0.8 kcal/mol)

R = dihydroxyboryl: O=C1C=CC(=O)C(B(O)O)=C1.[SiH4] → O=C1C=CC(O[SiH3])C=C1B(O)O

R,barrier / kcal/mol,reaction energy / kcal/mol
dihydroxyboryl,39.4,-35.9
hydroxymethyl,39.7,-35.2
dimethylphosphino,39.7,-35.3
H,39.9,-34.1
cyclopropyl,40.0,-33.6